Calculated reactions and barriers (gas phase, no zero-point energy; relative to the pair in contact; products in contact; from a machine-learned potential, ±0.5 kcal/mol)

reactant: CCC=[C:1]=O.[Cl-:2]
product: CC/C=[C:1](\[O-])[Cl:2]
bonds: formed C1–Cl2
reaction energy: 5 kcal/mol
barrier: 6 kcal/mol

reactant: CC[CH:1]=C=[O:2].[Cl-]
product: CC[C:1]#C[OH:2].[Cl-]
bonds: broken C1–H3; formed O2–H3
reaction energy: 17 kcal/mol
barrier: 36 kcal/mol

reactant: O=C=[CH:1][CH2:2][CH3:3].[Cl-:4]
product: [CH2:2]=[CH2:3].[ClH:4].[O-]C#[CH:1]
bonds: broken C1–C2, C3–H5; formed H5–Cl4
reaction energy: 61 kcal/mol
barrier: 68 kcal/mol

reactant: O=C=[CH:1][CH2:2][CH3:3].[Cl-]
product: O=C=[CH2:1].[CH2:2]=[CH2:3].[Cl-]
bonds: broken C1–C2, C3–H4; formed C1–H4
reaction energy: 22 kcal/mol
barrier: 72 kcal/mol

reactant: C[CH2:2][CH:1]=C=O.[Cl-:3]
product: C[CH2:2][Cl:3].[O-]C#[CH:1]
bonds: broken C1–C2; formed C2–Cl3
reaction energy: 39 kcal/mol
barrier: 86 kcal/mol


reactant: C=[NH2+:2].CC(=C=O)C#[CH:1]
product: C=[NH:2].CC(=C=[CH2:1])C#[O+]
bonds: broken N2–H3; formed C1–H3
reaction energy: 2 kcal/mol
barrier: 7 kcal/mol


reactant: CC(=C=O)C[O:1][CH3:2].[Br-:3]
product: CC(=C=O)C[O-:1].[CH3:2][Br:3]
bonds: broken O1–C2; formed C2–Br3
reaction energy: 37 kcal/mol
barrier: 40 kcal/mol

reactant: CC(=C=O)[CH2:1][O:2]C.[Br-:3]
product: CC(=C=O)[CH2:1][Br:3].C[O-:2]
bonds: broken C1–O2; formed C1–Br3
reaction energy: 43 kcal/mol
barrier: 48 kcal/mol

reactant: CO[CH2:3][C:1](C)=[C:2]=O.[Br-:4]
product: CO[CH2:3]/[C:2]([O-])=[C:1](\C)[Br:4]
bonds: broken C1–C3; formed C1–Br4, C2–C3
reaction energy: 21 kcal/mol
barrier: 57 kcal/mol